Substituent effects on [R]C1C=CC=CC=C1, computed (gas phase, electronic energies; closed-shell steps only; lowest routes found)

R = chloro: ClC1C=CC=CC=C1 → Cl[C@H]1[C@H]2C=C[C@@H]3[C@H]2[C@H]13

R,barrier / kJ/mol,reaction energy / kJ/mol
chloro,284 ± 9,97 ± 2
mercapto,303 ± 2,100 ± 2
trimethylsilyl,309 ± 3,122 ± 3
dihydroxyboryl,311 ± 3,120 ± 3
hydroxymethyl,330 ± 2,114 ± 2